Calculated relative energies of isomers, kcal/mol (gas phase, electronic energies; best shapes found)

| isomer | energy |
|---|---|
| CCC(C/C=C/N)/C(C)=C\Cl | 0.0 |
| CCC(C/C=C/N)/C(C)=C/Cl | 0.8 ± 0.8 |
| CC[C@H]1C[C@@H](C=N)[C@]1(C)CCl | 0.8 ± 0.8 |
| C=C(CCl)C(CC)CCC=N | 1.2 ± 0.8 |
| CC[C@@H](C)[C@](C)(C=C=N)CCl | 5.9 ± 0.8 |

---

| isomer | energy |
|---|---|
| CCC1=NO[SiH2]C1=C=NSC | 0.0 |
| C/C=C(/N=O)C([SiH3])=C=NSC | 53.7 ± 0.8 |
| CC/C(=N\[O-])C(=[SiH2])C#[N+]SC | 86.6 ± 2.1 |

---

| isomer | energy |
|---|---|
| C=C=C1CCC(=O)C1C | 0.0 |
| C=C=C1CCC(O)=C1C | 4.8 ± 0.4 |
| C=C=C1CC=C(O)C1C | 10.7 ± 0.4 |
| C=C[C@]12C[C@H]1C(=O)[C@H]2C | 13.3 ± 0.4 |
| C=CC(=O)CCC#CC | 15.8 ± 0.4 |
| C=C=C(CC)C(C)=C=O | 19.2 ± 0.4 |
| C=C=C(C=C)CCC=O | 20.9 ± 0.4 |
| C=C=C(CC)CC=C=O | 22.9 ± 0.4 |

---

| isomer | energy |
|---|---|
| C/C=C(\N)C(=C=CF)CC | 0.0 |
| CCC1=C=C(F)CCC1N | 9.7 ± 0.7 |
| CC/C(N)=C(\C#CF)CC | 13.5 ± 0.7 |
| CCC(=C=CF)C1(N)CC1 | 13.8 ± 0.7 |

---

| isomer | energy |
|---|---|
| CC(=O)C1COCC1=N | 0.0 |
| C=C(C(=N)CO)C(C)=O | 6.2 ± 0.6 |
| C/C(O)=C1/COCC1=N | 7.0 ± 0.6 |
| C=C(C(=N)C=O)C(C)O | 11.3 ± 0.6 |
| OC1CNC2=C1COC2 | 14.4 ± 0.6 |
| C=C(O)C(=C)C(=N)CO | 15.6 ± 0.6 |

---

| isomer | energy |
|---|---|
| C=C(C)/[O+]=P(=C/[S-])/CF | 0.0 |
| C=P(F)(C=S)OC1CC1 | 0.8 ± 0.6 |
| FC/P(=C\[S-])=[O+]/C1CC1 | 12.2 ± 0.6 |